Calculated reactions, lowest barriers found (electronic energies, gas phase; reactants and products apart; from a machine-learned potential)

CN1CCC1(O)CO
1. CNCCC(=O)CO; energy change -11.3 ± 0.6 kcal/mol   barrier 36.8 ± 0.6 kcal/mol
2. CCN(C)C(=O)CO; energy change -26.1 ± 0.6 kcal/mol   barrier 80.2 ± 0.6 kcal/mol


CCC(=O)CS
1. CCC1(O)CS1; energy change 9.0 ± 0.4 kcal/mol   barrier 35.8 ± 0.4 kcal/mol
2. CC/C(O)=C\S; energy change 10.1 ± 0.4 kcal/mol   barrier 65.0 ± 0.4 kcal/mol
3. CC.O=C1CS1; energy change 27.3 ± 0.4 kcal/mol   barrier 69.6 ± 0.4 kcal/mol
4. C/C=C(\O)CS; energy change 8.8 ± 0.4 kcal/mol   barrier 74.1 ± 0.4 kcal/mol
5. C=S.CCC=O; energy change 32.3 ± 0.4 kcal/mol   barrier 76.2 ± 2.0 kcal/mol
6. CCCC(=O)S; energy change -6.0 ± 0.4 kcal/mol   barrier 96.4 ± 0.4 kcal/mol


CC1=C(O)C1F.N=C(S)/C=C/N
1. C[C@@]12NC(S)=C[C@H](N)[C@]1(O)[C@H]2F; energy change -40.5 ± 0.8 kcal/mol   barrier 22.1 ± 0.8 kcal/mol
2. N/C(S)=C\[C@@H](N)CC1=C(O)[C@H]1F; energy change -13.8 ± 0.8 kcal/mol   barrier 35.4 ± 0.8 kcal/mol
3. CC(SC(=N)/C=C/N)/C(O)=C/F; energy change -45.1 ± 0.8 kcal/mol   barrier 43.0 ± 2.2 kcal/mol


CC#CC(O)F.CC(C)(N)SF
1. C/C(F)=C(/SC(C)(C)N)C(O)F; energy change -52.6 ± 0.8 kcal/mol   barrier 50.3 ± 0.8 kcal/mol